Calculated reactions, lowest barriers found (electronic energies, gas phase; from a machine-learned potential, ±3 kJ/mol)

# FC(F)(F)c1ccc(Br)[nH]1
- FC(F)(F)C1C=CC(Br)=N1: barrier 210 kJ/mol, ΔE = 48 kJ/mol  ([1,5] hydrogen shift)
- FC(F)(F)C1=NC(Br)C=C1: barrier 218 kJ/mol, ΔE = 67 kJ/mol  ([1,5] hydrogen shift)